Computed reactions and their energies (gas phase, no zero-point energy; products apart; machine-learned potential, ±0.6 kcal/mol)

{
 "reactant": "C=C=C(C)OC(C)P",
 "reactions_kcal_mol": [
  {
   "product": "C=CC(C)=O.CC=P",
   "reaction_energy": -12
  },
  {
   "product": "C=CC(C)=O.C=CP",
   "reaction_energy": -9
  },
  {
   "product": "CC#CC.CC(=O)P",
   "reaction_energy": -1
  },
  {
   "product": "C=C=C(C)O.CC=P",
   "reaction_energy": 14
  }
 ]
}